[1,5] hydrogen shift, calculated barrier and reaction energy (gas phase, no zero-point energy; closed-shell steps only; machine-learned potential, ±0.5 kcal/mol)

(barrier, reaction energy; kcal/mol)
C/C=C1/CCCC1=C=CO>>C=CC1=C(/C=C\O)CCC1  28  -20
CCC1=CCC(C)=C1F>>CCC1=C(F)C(C)=CC1  32  0
CNCC/N=C(/C)C=O>>CNC/C=N/C(C)=C\O  36  -2
C=C/C(C)=C\COC>>C/C=C(C)\C=C/OC  40  -3
COc1[nH]ccc1C>>COC1=NCC=C1C  41  -3
C1N=C2CN=C2O1>>C1=NC2=C(NC2)O1  90  -1